Substituent effects on [R]NC(=S)NS ([1,3] hydrogen shift), calculated (gas phase, electronic energies; lowest routes found)

R = tert-butyl: CC(C)(C)NC(=S)NS → CC(C)(C)N/C(S)=N\S

R,barrier / kcal/mol,reaction energy / kcal/mol
tert-butyl,32.9 ± 0.6,15.6 ± 0.6
H,34.5 ± 0.4,12.2 ± 0.3
cyclobutyl,35.3 ± 0.6,17.1 ± 0.6
methoxycarbonyl,37.7 ± 0.6,12.8 ± 0.6
phenyl,38.9 ± 0.8,13.1 ± 0.8